Computed activation energies (gas phase, electronic energies; relative to separate molecules; closed-shell steps only; from a machine-learned potential)

C/N=N\CC1(C(C)(C)Cl)NO1
  C/N=N\C/C(=[NH+]\[O-])C(C)(C)Cl   barrier 230 ± 9 kJ/mol

---

CS[C@@](C)(NSN)[C@H]1CP1
  C/C(=N\SN)C1CP1.CS   barrier 198 ± 3 kJ/mol
  CS[C@@](C)(N=S)[C@H]1CP1.N   barrier 232 ± 3 kJ/mol
  CSC(C)(CC=P)NSN   barrier 266 ± 3 kJ/mol

---

CCB1C=NN2CC12C
  C=C(C)/[B-](=C\[N+]#N)CC   barrier 111 ± 3 kJ/mol
  CC[B-]1=C=[NH+]N2CC12C   barrier 349 ± 3 kJ/mol

---

O=C(O)/C=C/c1ccco1
  C=Cc1ccco1.O=C=O   barrier 289 ± 2 kJ/mol
  O=C[C@@H]1C=C=C[C@@H]1C(=O)O   barrier 419 ± 9 kJ/mol

---

CC1(C(N)CCl)COC1
  C=C(N)C1(C)COC1.Cl   barrier 249 ± 3 kJ/mol
  C=C(C)C(N)CCl.C=O   barrier 289 ± 3 kJ/mol
  CC1(/C=C/Cl)COC1.N   barrier 299 ± 3 kJ/mol

---

C=C/C=C/SC.CC1=CC1(O)S
  CS[C@@H]1C=CC[C@H]2[C@]1(C)[C@@]2(O)S   barrier 94 ± 4 kJ/mol
  CSC/C=C\CSC1(O)C=C1C   barrier 160 ± 4 kJ/mol
  CSC=C=CC[C@@]1(C)C[C@@]1(O)S   barrier 169 ± 4 kJ/mol

---

CC(C)(Cl)C(=O)F
  C=C(C)C(=O)F.Cl   barrier 245 ± 2 kJ/mol
  CC1(C)OC1(F)Cl   barrier 260 ± 2 kJ/mol
  CC(CCl)C(=O)F   barrier 326 ± 2 kJ/mol
  CC(C)(F)Cl.[C-]#[O+]   barrier 398 ± 2 kJ/mol
  CC(=O)C(C)(F)Cl   barrier 475 ± 2 kJ/mol

---

CCC(S)C(C)(F)F
  CC/C(S)=C(/C)F.F   barrier 274 ± 2 kJ/mol
  C=C(F)C(S)CC.F   barrier 275 ± 2 kJ/mol
  C/C=C/C(C)(F)F.S   barrier 321 ± 2 kJ/mol
  CC(F)F.CCC=S   barrier 367 ± 2 kJ/mol
  CC.CC(F)(F)C=S   barrier 372 ± 3 kJ/mol